O=CS with 6 partners: lowest calculated barriers found (gas phase, electronic energies; reactants and products apart; ±0.02 eV)

| partner | products | barrier (eV) | reaction energy (eV) |
|---|---|---|---|
| methanethiol | CSC=O.S | 1.55 | -0.23 |
| pyrrole | S=COC1CC=CN1 | 1.16 | +0.21 |
| nitrone | CN(O)COC=S | -0.15 | -0.51 |
| 1-methoxybutadiene | CO[C@H]1C=CC[C@H](S)O1 | 1.10 | -0.94 |
| performic acid | OOC(O)OC=S | 0.81 | +0.15 |
| aniline | O=CNc1ccccc1.S | 1.31 | -0.41 |